Easiest reactions found, calculated (gas phase, no zero-point energy; reactants and products apart; closed-shell steps only; machine-learned potential)

Cl.O=C=Cc1cccs1

| product | barrier (kcal/mol) | reaction energy (kcal/mol) | kind |
|---|---|---|---|
| O=C(Cl)Cc1cccs1 | 20.0 ± 0.7 | -26.2 ± 0.6 | addition |
| O=C(Cl)/C=C1\CC=CS1 | 21.2 ± 0.6 | -14.2 ± 0.6 | addition |
| O=C=CC1(Cl)C=CCS1 | 26.5 ± 0.6 | 7.3 ± 0.6 | addition |
| O=C=CC1=CC(Cl)CS1 | 28.0 ± 0.6 | -0.3 ± 0.6 | addition |
| O=C=C[C@H]1C=C[C@H](Cl)S1 | 38.4 ± 0.6 | 6.0 ± 0.6 | addition |
| O/C(Cl)=C\c1cccs1 | 39.3 ± 0.6 | -12.4 ± 0.6 | addition |
| O=C/C=C1/SC=CC1Cl | 40.1 ± 0.7 | 0.4 ± 0.6 | addition |


CCCS[C@H]1OCC[C@@H]1C

| product | barrier (kcal/mol) | reaction energy (kcal/mol) | kind |
|---|---|---|---|
| CCCSC(=O)C(C)CC | 89.8 ± 2.1 | -13.8 ± 0.7 |  |


CC(C)(N)OS.NBCN=O

| product | barrier (kcal/mol) | reaction energy (kcal/mol) | kind |
|---|---|---|---|
| CC(C)(N)OB(N)CN=O.S | 40.9 ± 0.8 | -54.4 ± 0.8 |  |


CC[C@]1(F)O[C@]12OC=NO2

| product | barrier (kcal/mol) | reaction energy (kcal/mol) | kind |
|---|---|---|---|
| CCC1(F)OC=NOC1=O | 40.9 ± 0.7 | -25.0 ± 0.7 |  |
| CCC1(F)ON=COC1=O | 42.0 ± 0.7 | -25.4 ± 0.7 |  |
| CCC1(F)C(=O)ON1C=O | 42.7 ± 0.7 | -16.1 ± 0.7 |  |
| C/C=C(/F)C1(O)OC=NO1 | 55.8 ± 0.7 | -8.4 ± 0.7 |  |
| CC[C@]1(F)O[C@]12O[C]NO2 | 66.8 ± 0.7 | 31.3 ± 0.7 | [1,2] hydrogen shift |